Computed reactions, easiest found (gas phase, no zero-point energy; relative to separate molecules)

Reactions of CC(=O)O.SC1=CC1
→ CC(O)(O)C1CC1=S: Ea = 27.1 ± 0.6 kcal/mol; reaction energy -16.0 ± 0.6 kcal/mol  (addition)
→ CC(O)(O)SC1=CC1: Ea = 34.1 ± 0.6 kcal/mol; reaction energy 3.5 ± 0.6 kcal/mol  (addition)
→ C=C(O)OC1(S)CC1: Ea = 35.5 ± 0.6 kcal/mol; reaction energy -10.9 ± 0.6 kcal/mol  (addition)
→ CC(O)OC1(S)C=C1: Ea = 50.0 ± 0.6 kcal/mol; reaction energy 10.8 ± 0.6 kcal/mol  (addition)

Reactions of C=CC1=CC1.CC(=O)O
→ C=C[C@@H]1C[C@H]1OC(C)=O: Ea = 28.8 ± 0.4 kcal/mol; reaction energy -33.8 ± 0.4 kcal/mol  (addition)
→ CC(=O)OCCC1=CC1: Ea = 36.9 ± 0.4 kcal/mol; reaction energy -11.8 ± 0.4 kcal/mol  (addition)
→ CC(=O)OCC=C1CC1: Ea = 40.1 ± 0.4 kcal/mol; reaction energy -25.2 ± 0.4 kcal/mol  (addition)
→ C/C=C1/CC1CC(=O)O: Ea = 53.1 ± 2.0 kcal/mol; reaction energy -35.1 ± 0.4 kcal/mol  (addition)

Reactions of CC(=O)O.NC(=O)C1=CC1
→ CC(=O)OC1(C(N)=O)CC1: Ea = 22.4 ± 0.7 kcal/mol; reaction energy -41.0 ± 0.7 kcal/mol  (addition)
→ CC(=O)OC1C/C1=C(\N)O: Ea = 29.6 ± 0.7 kcal/mol; reaction energy -3.9 ± 0.7 kcal/mol  (addition)
→ C=C(O)OC(N)(O)C1=CC1: Ea = 44.4 ± 0.7 kcal/mol; reaction energy 34.3 ± 0.7 kcal/mol  (addition)
→ CC(O)OC1(C(N)=O)C=C1: Ea = 45.5 ± 0.7 kcal/mol; reaction energy 5.9 ± 0.7 kcal/mol  (addition)
→ C[C@@H](O)O[C@@H]1C=C1C(N)=O: Ea = 47.1 ± 0.7 kcal/mol; reaction energy 4.6 ± 0.7 kcal/mol  (addition)

Reactions of CC(=O)O.CP(C)C1=CC1
→ CC(=O)O[C@@H]1C[C@H]1P(C)C: Ea = 24.5 ± 0.7 kcal/mol; reaction energy -36.5 ± 0.7 kcal/mol  (addition)
→ CC(=O)OP(C)(C)=C1CC1: Ea = 36.1 ± 0.7 kcal/mol; reaction energy -23.1 ± 0.7 kcal/mol  (addition)
→ C=C(O)O[C@@H]1C[C@H]1P(C)C: Ea = 38.2 ± 0.7 kcal/mol; reaction energy -10.8 ± 0.7 kcal/mol  (addition)
→ CP(C)C1=CC1C(C)(O)O: Ea = 38.8 ± 0.7 kcal/mol; reaction energy -2.2 ± 0.7 kcal/mol  (addition)
→ CP(C)C1(C(C)(O)O)C=C1: Ea = 47.3 ± 0.7 kcal/mol; reaction energy 3.5 ± 0.7 kcal/mol  (addition)
→ C[C@@H](O)O[C@@H]1C=C1P(C)C: Ea = 47.7 ± 0.7 kcal/mol; reaction energy 6.1 ± 0.7 kcal/mol  (addition)